Computed reactant, transition state and product (electronic energies, gas phase; ±2 kJ/mol)

C=C(CS)C(C)C → CC(C)C1(C)CS1

Start (Å)
C 0.741 -1.108 -1.244
C -0.121 -0.297 -0.625
C -1.484 -0.082 -1.217
S -1.685 1.579 -1.939
C 0.176 0.435 0.661
C 1.662 0.566 0.958
C -0.534 -0.251 1.831
H 0.458 -1.626 -2.151
H 1.742 -1.274 -0.873
H -1.703 -0.830 -1.975
H -2.264 -0.135 -0.457
H -0.691 1.461 -2.826
H -0.242 1.439 0.553
H 1.813 1.185 1.842
H 2.197 1.019 0.125
H 2.109 -0.408 1.163
H -0.392 0.316 2.751
H -0.127 -1.252 1.979
H -1.606 -0.345 1.663

Saddle point (Å), 211 kJ/mol above the start
C 0.602 -0.805 -1.424
C -0.333 -0.204 -0.571
C -1.635 0.069 -1.197
S -1.039 1.499 -2.211
C -0.008 0.409 0.752
C 1.424 0.911 0.863
C -0.305 -0.650 1.826
H 0.236 -1.552 -2.120
H 1.637 -0.889 -1.127
H -2.012 -0.738 -1.820
H -2.390 0.422 -0.498
H 0.339 0.282 -2.145
H -0.692 1.247 0.895
H 1.564 1.402 1.825
H 1.646 1.626 0.072
H 2.138 0.090 0.806
H -0.137 -0.220 2.812
H 0.354 -1.510 1.708
H -1.336 -0.997 1.774

Product (Å), -26 kJ/mol from the start
C 0.446 -1.027 -1.345
C -0.439 0.018 -0.708
C -1.897 -0.108 -0.925
S -1.138 1.251 -1.861
C 0.001 0.581 0.635
C 1.321 1.334 0.539
C 0.075 -0.523 1.687
H 0.022 -1.347 -2.294
H 0.537 -1.896 -0.692
H -2.256 -0.932 -1.527
H -2.555 0.207 -0.126
H 1.444 -0.634 -1.535
H -0.773 1.292 0.932
H 1.564 1.792 1.498
H 1.264 2.121 -0.212
H 2.140 0.665 0.276
H 0.246 -0.093 2.673
H 0.898 -1.208 1.481
H -0.849 -1.101 1.724

Changing bonds at start, saddle and product (Å; atoms numbered as listed): S4-H12 1.34, 1.84, 3.21; C1-H12 3.34, 1.33, 1.09; C2-S4 2.77, 2.47, 1.83


O=C1CNC=C1NO → N=C1C(=O)CNC1O ([1,3] shift of a group)

Start (Å)
O -1.173 1.381 1.555
C -0.335 0.739 0.951
C 1.155 0.665 1.267
N 1.687 -0.310 0.318
C 0.664 -0.624 -0.574
C -0.533 -0.111 -0.212
N -1.806 -0.346 -0.740
O -1.715 -0.535 -2.156
H 1.303 0.350 2.298
H 1.603 1.650 1.132
H 2.571 -0.079 -0.105
H 0.874 -1.242 -1.431
H -2.374 0.482 -0.596
H -2.178 -1.366 -2.285

Saddle point (Å), 153 kJ/mol above the start
O -1.310 1.234 1.615
C -0.500 0.566 1.019
C 1.022 0.725 1.114
N 1.508 -0.279 0.175
C 0.518 -0.916 -0.436
C -0.744 -0.547 0.077
N -1.857 -0.908 -0.504
O -0.945 0.246 -2.092
H 1.370 0.532 2.126
H 1.317 1.727 0.807
H 2.461 -0.320 -0.138
H 0.695 -1.635 -1.217
H -2.613 -0.318 -0.140
H -1.181 0.547 -2.985

Product (Å), -119 kJ/mol from the start
O -1.503 1.006 1.810
C -0.707 0.559 1.026
C 0.775 0.846 0.918
N 1.236 -0.300 0.130
C 0.235 -0.616 -0.866
C -1.030 -0.435 -0.069
N -2.138 -1.011 -0.271
O 0.156 0.308 -1.947
H 1.242 0.877 1.899
H 0.905 1.815 0.425
H 2.162 -0.187 -0.254
H 0.366 -1.631 -1.235
H -2.806 -0.682 0.432
H 0.850 0.101 -2.577

Bond lengths, start to saddle to product (Å; atoms in order): N7-O8 1.43, 2.17, 3.13; C5-O8 2.86, 2.50, 1.42


C=C(C)C(=C)/C(=C/N)CF → C=C(C)C(=C)C(=C)C=N.F (loss of hydrogen fluoride)

Start (Å)
C 2.520 0.412 0.715
C 1.208 0.368 0.962
C 0.655 -0.119 2.273
C 0.228 0.843 -0.054
C 0.234 2.136 -0.415
C -0.711 -0.139 -0.610
C -0.422 -1.457 -0.600
N -1.235 -2.435 -1.139
C -1.997 0.291 -1.231
F -1.998 0.068 -2.621
H 2.896 0.764 -0.234
H 3.239 0.095 1.459
H 0.095 0.680 2.762
H 1.453 -0.441 2.936
H -0.038 -0.948 2.128
H 0.935 2.824 0.036
H -0.438 2.527 -1.166
H 0.487 -1.813 -0.134
H -1.793 -2.154 -1.927
H -0.799 -3.329 -1.273
H -2.197 1.346 -1.074
H -2.829 -0.295 -0.836

Saddle point (Å), 121 kJ/mol above the start
C 2.547 0.469 0.791
C 1.231 0.422 1.019
C 0.661 -0.030 2.335
C 0.264 0.832 -0.032
C 0.347 2.033 -0.619
C -0.786 -0.146 -0.388
C -0.441 -1.505 -0.563
N -1.116 -2.205 -1.437
C -2.062 0.184 -0.792
F -2.210 -0.400 -2.713
H 2.933 0.781 -0.169
H 3.257 0.197 1.561
H 0.068 0.768 2.784
H 1.454 -0.309 3.026
H -0.008 -0.882 2.209
H 1.087 2.749 -0.297
H -0.323 2.314 -1.420
H 0.406 -1.958 -0.057
H -1.712 -1.592 -2.126
H -0.889 -3.174 -1.583
H -2.364 1.218 -0.859
H -2.853 -0.542 -0.710

Product (Å), 0 kJ/mol from the start
C 2.582 0.523 1.061
C 1.247 0.441 1.046
C 0.468 -0.162 2.180
C 0.461 0.960 -0.102
C 0.700 2.169 -0.626
C -0.618 0.094 -0.642
C -0.254 -1.319 -0.869
N -1.075 -2.209 -1.278
C -1.841 0.565 -0.921
F -3.606 -2.071 -1.944
H 3.123 0.938 0.223
H 3.151 0.176 1.912
H -0.237 0.565 2.588
H 1.132 -0.492 2.976
H -0.124 -1.018 1.849
H 1.443 2.823 -0.191
H 0.157 2.517 -1.494
H 0.787 -1.570 -0.668
H -2.689 -2.138 -1.696
H -0.619 -3.108 -1.384
H -2.079 1.598 -0.715
H -2.614 -0.060 -1.346

Bond lengths, start to saddle to product (Å; atoms in order): N8-H19 1.01, 1.10, 1.67; C9-F10 1.41, 2.01, 3.33; F10-H19 2.34, 1.42, 0.95